Isomers, calculated energies in kcal/mol (gas phase, no zero-point energy; best shapes found; ±0.7 kcal/mol)

CNC(=O)C1=C(SN)C1Cl < C/N=C(\O)[C@@H]1C(=S=N)[C@H]1Cl < C=[NH+]/C([O-])=C1/[C@@H](Cl)[C@@H]1SN < CNC(=O)[NH2+]SC1=[C-]C1Cl
0, 30, 33, 61